Easiest reactions found, calculated (gas phase, electronic energies; reactants and products apart; closed-shell steps only; machine-learned potential)

From COCC(CN)c1ccco1

| product | reaction energy (kcal/mol) | barrier (kcal/mol) |
|---|---|---|
| C=N.COC/C=C1/CC=CO1 | 39 ± 1 | 60 ± 1 |
| COC[C@H]1CN[C@@]12C=CCO2 | 23 ± 1 | 79 ± 1 |
| COC[C@H]1CN[C@]12C=CCO2 | 22 ± 1 | 79 ± 1 |
| COC/C(=C/C=C\C=O)CN | 17 ± 1 | 88 ± 1 |
| COC[C@H]1CN[C@H]2CC=C1O2 | 35 ± 1 | 96 ± 1 |
| COC[C@H]1CN[C@@H]2CC=C1O2 | 36 ± 1 | 96 ± 1 |

From C=COC.NO

| product | reaction energy (kcal/mol) | barrier (kcal/mol) |
|---|---|---|
| COC(C)ON | -21 ± 1 | 45 ± 1 |
| COC(C)NO | -22 ± 1 | 49 ± 1 |

From CN=C=C(CN)CBr

| product | reaction energy (kcal/mol) | barrier (kcal/mol) |
|---|---|---|
| C=C(CBr)/C(N)=N/C | -21 ± 1 | 49 ± 1 |

From CC#CCC(Br)CN

| product | reaction energy (kcal/mol) | barrier (kcal/mol) |
|---|---|---|
| Br.CC#C/C=C/CN | 21 ± 1 | 52 ± 1 |
| Br.CC#CC/C=C\N | 18 ± 1 | 56 ± 1 |
| CC#CC[C-](Br)C[NH3+] | 62 ± 1 | 68 ± 1 |
| C=N.CC#CCCBr | 25 ± 1 | 87 ± 2 |

From C=CCC#N.CO

| product | reaction energy (kcal/mol) | barrier (kcal/mol) |
|---|---|---|
| COC(C)CC#N | -20 ± 1 | 51 ± 1 |
| C=CCC(=N)OC | -13 ± 1 | 53 ± 1 |
| COCCCC#N | -19 ± 1 | 55 ± 1 |
| CC(CO)CC#N | -30 ± 1 | 81 ± 1 |

From BO.C=COC

| product | reaction energy (kcal/mol) | barrier (kcal/mol) |
|---|---|---|
| COCCBO | -30 ± 1 | 14 ± 1 |
| COC(C)BO | -26 ± 1 | 20 ± 1 |
| COC1C[BH2-][OH+]1 | 15 ± 1 | 26 ± 1 |
| CO/C=C/BO.[H][H] | -6 ± 1 | 38 ± 1 |
| BOC(C)OC | -19 ± 1 | 40 ± 1 |
| C=C(BO)OC.[H][H] | -3 ± 1 | 44 ± 1 |
| C.C=COBO | -53 ± 1 | 54 ± 1 |